Calculated reaction energies (gas phase, electronic energies; products apart; ±1.3 kJ/mol)

reaction, reaction energy (kJ/mol)
C=CC(CO)CC=O>>C=C[C@@H]1CO[C@H](O)C1,-33
C=CC(CO)CC=O>>C=COC/C=C/CO,71
C=CC(CO)CC=O>>OCC1=CCC(O)C1,-39
C=CC(CO)CC=O>>OCC1C=COCC1,-24
C=CC(CO)CC=O>>C[C@@H]1OC=C[C@@H]1CO,-21
C=CC(CO)CC=O>>C/C=C/CO.C=C=O,85
C=CC(CO)CC=O>>C=CCCC=O.C=O,82